Isomers by computed energy, kcal/mol (gas phase, electronic energies; best shapes found; from a machine-learned potential)

| isomer | energy |
|---|---|
| C/C=C(\C(C)=C=O)C(C)OC | 0.0 |
| C=C/C(=C(/C)C=O)C(C)OC | 0.5 ± 0.4 |
| COC(C)C1(/C(C)=C\O)C=C1 | 38.4 ± 0.5 |

| isomer | energy |
|---|---|
| O[C@H]1[C@@H]2CC[C@@]1(Cl)CC2 | 0.0 |
| O=CC1(Cl)CCCCC1 | 0.7 ± 0.6 |
| C=CCCC/C(Cl)=C\O | 33.5 ± 0.6 |

| isomer | energy |
|---|---|
| NOC1(N)CCNSC1 | 0.0 |
| NCCC(N)(C=S)ON | 8.5 ± 0.6 |
| NCC[C@]1(ON)N[C@@H]1S | 22.4 ± 0.6 |
| NC[C@H]1[C@H]([S-])[C@]1([NH3+])ON | 44.5 ± 0.7 |
| [NH-]OC(N)(C=[SH+])CCN | 53.4 ± 2.1 |

| isomer | energy |
|---|---|
| CS/C(=C\Cl)O/N=C(/N)O | 0.0 |
| CS/C(=C\Cl)ONC(=N)O | 7.9 ± 0.7 |
| C/[S+]=C(/CCl)O/N=C(/N)[O-] | 9.2 ± 0.7 |